O=C/C=C\F with 6 partners: lowest calculated barriers found (electronic energies, gas phase; relative to separate molecules; ±0.6 kcal/mol)

- dimethylborane → CB(C)C(F)CC=O (barrier 13.7 kcal/mol, reaction energy -31.2 kcal/mol)
- hydroxyborane → OBO/C=C\CF (barrier 19.3 kcal/mol, reaction energy -54.0 kcal/mol)
- imidazole → O=C[C@@H]1[C@H](F)[C@H]2N=C[C@@H]1N2 (barrier 23.4 kcal/mol, reaction energy -3.6 kcal/mol)
- 2-methoxybutadiene → COC1=CCOC(/C=C\F)C1 (barrier 24.7 kcal/mol, reaction energy -23.0 kcal/mol)
- vinyl alcohol → O=CCC(F)CC=O (barrier 26.3 kcal/mol, reaction energy -32.4 kcal/mol)
- trimethylphosphine → CP(C)CC(F)/C=C\O (barrier 53.6 kcal/mol, reaction energy -17.1 kcal/mol)